Isomers by computed energy, kJ/mol (gas phase, electronic energies; best shapes found; machine-learned potential)

CSC1C=CC2=C1CC=C2  0
CS[C@H]1C=CC2=CC=C[C@@H]21  14 ± 3
CSC1=CC=C2CC=CC21  15 ± 3
CS[C@H]1[C@H]2C=C3C=C[C@H]2[C@@H]31  307 ± 3

---

CC(=O)C(Br)CO  0
O=CCC(Br)CO  27 ± 2
OC[C@H](Br)[C@@H]1CO1  117 ± 2

---

C[C@H](Cl)[C@@H](O)C=C=O  0
CC(Cl)C=C=C(O)O  84 ± 2
C[C@H](Cl)[C@@H](O)C#CO  134 ± 2

---

O=C(O)CC(O)CBr  0
O=C(O)CC(Br)CO  10 ± 2
OC1(O)CC(Br)CO1  44 ± 2
OCC(Br)C=C(O)O  117 ± 2

---

C/N=C\C=C/[C@@H](O)[C@H](C)F  0
C=NC/C=C\[C@@H](O)[C@H](C)F  15 ± 3
C[C@H](F)[C@H]1C=CCN(C)O1  91 ± 3
C=CC[C@@H](ON=C)[C@H](C)F  123 ± 3
C/C(F)=C/C=C\CN(C)O  131 ± 3
CC(F)C1=C[CH-]C[NH+](C)O1  317 ± 3

---

O=C1CC2CCSC(=S)N2S1  0
O=C1CC(CC=S)N(C=S)S1  99 ± 3
O=C=CC1CCSC(=S)N1S  132 ± 3
O=C1C/C=C/CS/C(S)=N/S1  138 ± 3
O=C1/C=C/CCS/C(S)=N/S1  140 ± 3
[O-]C1=CC2CCSC(=S)[NH+]2S1  243 ± 3

---

CC(O)C(=S)NCCO  0
CC(NCCO)C(O)=S  27 ± 3
CC(=O)C(S)NCCO  33 ± 3
C[C@]1(O)S[C@H]1NCCO  64 ± 3
CC(O)([S-])/C=[NH+]/CCO  126 ± 3

---

FC(F)(F)OC1CC=C2C=CC=C21  0
FC(F)(F)O[C@H]1C=CC2=CC=C[C@H]21  23 ± 4
FC(F)(F)OC1C=CC2=C1CC=C2  25 ± 4
FC(F)(F)O[C@H]1C=C[C@H]2C=CC=C21  36 ± 4

---

O=C(O)CC(O)Br  0
O=C(O)C(O)CBr  17 ± 2
O=C(O)C(Br)CO  19 ± 2
OCC(Br)=C(O)O  114 ± 2
OC1(O)OCC1Br  116 ± 2

---

S=C1ONCOC1Cl  0
ONCOC(Cl)=C=S  121 ± 2
O/[NH+]=C/O/C(Cl)=C/[S-]  208 ± 9